Calculated reaction energies (electronic energies, gas phase; relative to separate molecules; products apart, ions in contact; closed-shell steps only; from a machine-learned potential)

Start: C/C=C/C(C)N(CC)OCC
  C/C=N\C(C)/C=C/C.CCO   energy change -0.79 ± 0.03 eV  (loss of ethanol)
  C/C=C/C(C)NOCC.C=C   energy change 0.99 ± 0.03 eV  (loss of ethylene)

---

Start: CC[C@H]1CC[C@@](C)(N)[Si@H]1C
  C=C1CC[C@H](CC)[Si@@H]1C.N   energy change 0.62 ± 0.03 eV  (loss of ammonia)
  CC[C@H]1CC[C-](C)[NH2+][Si@H]1C   energy change 2.35 ± 0.03 eV  ([1,2] shift of a group)

---

Start: C=C([SiH3])C(F)=C=CN
  C=C([SiH3])C#CC=N.F   energy change 0.45 ± 0.02 eV  (loss of hydrogen fluoride)
  N/C=C1\CC([SiH3])=C1F   energy change -0.39 ± 0.02 eV  (ring closure (ring of 4))
  C/C([SiH3])=C(/F)C#CN   energy change 0.05 ± 0.02 eV  ([1,5] hydrogen shift)
  C=C([SiH3])/C(F)=C/C=N   energy change -0.83 ± 0.02 eV  ([1,3] hydrogen shift)
  FC1=C([SiH3])C[NH2+]C=[C-]1   energy change 1.49 ± 0.03 eV  (ring closure (ring of 6))
  CC1([SiH3])C(F)=C1C=N   energy change 1.05 ± 0.02 eV

---

Start: C/C=C(\C)CCC#CC(O)=S
  C/C=C(\C)CC/C=C1\SC1=O   energy change -0.18 ± 0.03 eV

---

Start: C=NCC1CCCCO1
  C1=COCCC1.C=NC   energy change 1.01 ± 0.03 eV
  C=N/C=C\CCCCO   energy change 0.53 ± 0.03 eV
  C=NC/C=C/CCCO   energy change 0.65 ± 0.03 eV
  [CH]NCC1CCCCO1   energy change 1.65 ± 0.03 eV  ([1,2] hydrogen shift)
  C=NCC(=O)CCCC   energy change -0.06 ± 0.03 eV
  C=NCCCCCC=O   energy change 0.16 ± 0.03 eV

---

Start: CC(N)/P(=C\[O-])=N/C#[S+]
  C=CN.O/C=P/N=C=S   energy change 1.29 ± 0.03 eV
  C[C@H]1N[C@@H](O)P1N=C=S   energy change 0.22 ± 0.03 eV
  C/C(N)=P\C=O.N#CS   energy change 1.53 ± 0.03 eV

---

Start: N[C@]1(CS)CC(=O)[C@]1(O)CS
  C=C(O)C(O)(CS)C(=N)CS   energy change -0.01 ± 0.03 eV
  C[C@]1(N)CSC(=O)[C@]1(O)CS   energy change -1.40 ± 0.03 eV
  N[C@](CS)(CC=O)[C@@]1(O)CS1   energy change -0.12 ± 0.03 eV

---

Start: C/C([SiH2]N)=C(/C)C1CC1
  C=C([SiH2]N)/C(C)=C/CC   energy change -0.37 ± 0.03 eV
  C=CC/C(C)=C(\C)[SiH2]N   energy change -0.23 ± 0.03 eV
  CC1=CCCC1(C)[SiH2]N   energy change -1.12 ± 0.03 eV  ([1,3] shift of a group)

---

Start: C[C@]1(P)N[C@H]1N.OC1N=COO1
  C[C@]1(PN2COO[C@H]2O)N[C@H]1N   energy change -0.62 ± 0.04 eV  (addition)

---

Start: CCC(S)NCCl
  C=NC(S)CC.Cl   energy change 0.82 ± 0.02 eV  (loss of hydrogen chloride)
  CCC([S-])[NH2+]CCl   energy change 1.16 ± 0.02 eV  ([1,3] hydrogen shift)
  CC/C=N/CCl.S   energy change 0.84 ± 0.02 eV  (loss of hydrogen sulfide)
  C/C=C/NCCl.S   energy change 0.82 ± 0.02 eV  (loss of hydrogen sulfide)
  CCC(=S)NCCl.[H][H]   energy change 0.85 ± 0.02 eV  (loss of hydrogen)

---

Start: C=C(SC)N(CC)CC
  C=C.CC/N=C(\C)SC   energy change 0.49 ± 0.03 eV  (loss of ethylene)
  [CH-]=C(SC)[NH+](CC)CC   energy change 2.41 ± 0.03 eV  ([1,3] hydrogen shift)
  C=C.C=C(NCC)SC   energy change 0.87 ± 0.03 eV  (loss of ethylene)
  [CH2-]/[N+](CC)=C(\CC)SC   energy change 1.10 ± 0.03 eV  ([1,4] shift of a group)

---

Start: COOC(=C=N)N(N)SN
  C=O.N=CC(=O)N(N)SN   energy change -3.64 ± 0.03 eV  (loss of formaldehyde)
  COC(=N)C(=O)N(N)SN   energy change -4.61 ± 0.03 eV  ([1,3] shift of a group)
  C[O-].[NH+]#CC(=O)N(N)SN   energy change -0.43 ± 0.09 eV  (dissociation)